Isomers by computed energy, eV (gas phase, no zero-point energy; best shapes found)

isomer,energy
CC1CCCCC1,0.00
CC1(C)CCCC1,0.20 ± 0.01
C=C(C)CCCC,0.85 ± 0.01
CC1CCC1(C)C,0.94 ± 0.01
CCC[C@H]1C[C@H]1C,1.20 ± 0.01

---

isomer,energy
C/C(O)=C(F)\N=C/C=S,0.00
C/C(O)=C(F)\N=C1\CS1,0.01 ± 0.03
C/C(O)=C(/F)N=C=CS,0.34 ± 0.03
C/C(O)=C(/F)[NH+]=C=C[S-],1.45 ± 0.03

---

isomer,energy
CS(=O)CCCON=O,0.00
CSCCCO[N+](=O)[O-],0.50 ± 0.03
CSCCCOON=O,1.88 ± 0.03

---

isomer,energy
CCCc1ccc(C)cc1,0.00
CC1=CC2CCCC2=CC1,0.84 ± 0.02
CCCC1=C[C@H]2C[C@H]2C=C1,1.63 ± 0.02

---

isomer,energy
C=NOC1CC1=C=O,0.00
O=C(/C=N\O)C1=CC1,0.25 ± 0.02
O=N/C=C(/O)C1=CC1,0.82 ± 0.02
O=NCC(=O)C1=CC1,0.85 ± 0.02

---

isomer,energy
N#Cc1ccc(CCCN)cc1,0.00
N#CC1=C[C@H]2NCCC[C@@H]2C=C1,0.89 ± 0.04
N#CC1=CC=C2CCCNC1C2,1.29 ± 0.04
N#CC1=CCC2=CC1NCCC2,2.27 ± 0.04